Calculated reaction path (gas phase, no zero-point energy; ±0.7 kcal/mol)

CC1(N=O)CC(F)=C1F → C=C(F)/C(F)=C(/C)N=O (ring opening)

14
reactant, positions in Å
C 1.415 0.552 -0.463
C -0.033 0.166 -0.329
N -0.836 0.263 -1.592
O -0.237 0.747 -2.517
C -0.373 -1.224 0.321
C -1.134 -0.429 1.339
F -1.829 -0.830 2.384
C -0.843 0.750 0.798
F -1.121 2.012 1.065
H 1.512 1.598 -0.748
H 1.907 -0.049 -1.225
H 1.918 0.401 0.491
H 0.514 -1.739 0.684
H -0.972 -1.871 -0.316

14
transition state, 26.8 kcal/mol above the reactant
C 1.448 0.976 -0.509
C 0.086 0.423 -0.280
N -0.720 0.093 -1.430
O -0.110 0.126 -2.484
C -0.601 -1.526 0.328
C -1.220 -0.584 1.205
F -2.246 -0.859 1.999
C -0.651 0.604 0.933
F -0.693 1.747 1.610
H 1.374 1.970 -0.951
H 1.985 0.354 -1.223
H 1.998 1.047 0.426
H 0.439 -1.773 0.472
H -1.201 -2.254 -0.206

14
product, -9.9 kcal/mol relative to the reactant
C 1.395 1.634 -0.458
C 0.360 0.568 -0.373
N -0.071 -0.111 -1.546
O 0.561 0.209 -2.543
C -1.233 -2.093 0.415
C -1.224 -0.891 0.975
F -2.154 -0.553 1.882
C -0.257 0.187 0.763
F 0.024 0.843 1.890
H 1.055 2.431 -1.117
H 2.309 1.231 -0.891
H 1.607 2.042 0.525
H -0.471 -2.360 -0.295
H -2.013 -2.796 0.662

Changing bonds at start, saddle and product (Å; atoms numbered as listed): C2–C5 1.57, 2.15, 3.20


C/N=C(\[SiH2]C)PC → CN/C([SiH2]C)=P/C ([1,3] hydrogen shift)

19
reactant, positions in Å
C 0.548 -0.183 2.489
N 0.797 -1.019 1.331
C 0.789 -0.498 0.159
Si 0.477 1.330 -0.281
C -1.316 1.783 -0.032
P 1.214 -1.594 -1.257
C -0.364 -1.491 -2.213
H -0.346 -0.550 2.991
H 0.421 0.882 2.270
H 1.378 -0.298 3.182
H 0.843 1.478 -1.704
H 1.356 2.210 0.516
H -1.503 2.812 -0.340
H -1.605 1.682 1.013
H -1.959 1.130 -0.622
H 0.961 -2.808 -0.585
H -1.243 -1.650 -1.590
H -0.436 -0.517 -2.697
H -0.341 -2.247 -2.995

19
transition state, 39.0 kcal/mol above the reactant
C 0.673 -0.358 2.440
N 0.506 -1.017 1.150
C 0.540 -0.383 -0.008
Si 0.262 1.445 -0.330
C -1.469 1.918 0.175
P 1.136 -1.620 -1.148
C -0.120 -1.672 -2.511
H -0.086 -0.720 3.131
H 0.609 0.727 2.358
H 1.653 -0.614 2.843
H 0.454 1.664 -1.776
H 1.261 2.244 0.411
H -1.661 2.972 -0.024
H -1.635 1.736 1.238
H -2.196 1.329 -0.382
H 0.828 -2.168 0.472
H -1.091 -2.022 -2.165
H -0.233 -0.675 -2.940
H 0.235 -2.335 -3.298

19
product, -2.1 kcal/mol relative to the reactant
C 0.765 -0.203 2.376
N 0.281 -1.075 1.317
C 0.368 -0.664 -0.013
Si -0.208 1.091 -0.360
C -1.903 1.358 0.373
P 0.860 -1.833 -1.143
C 0.662 -1.065 -2.815
H 0.594 -0.689 3.333
H 0.211 0.733 2.374
H 1.829 0.032 2.280
H -0.245 1.324 -1.812
H 0.754 2.052 0.225
H -2.227 2.388 0.229
H -1.914 1.139 1.440
H -2.627 0.701 -0.108
H 0.568 -2.037 1.448
H -0.379 -0.860 -3.055
H 1.240 -0.150 -2.924
H 1.039 -1.792 -3.532

Changing bonds at start, saddle and product (Å; atoms numbered as listed): P6–H16 1.41, 1.74, 2.62; N2–H16 2.62, 1.37, 1.01


CC(=O)NC/N=C/CC(=O)O → C=NC(CC(=O)O)OC(C)=N ([3,3] sigmatropic shift)

21
reactant, positions in Å
C -0.218 0.929 0.646
N 0.018 0.777 -0.591
C 1.368 0.335 -0.922
C -1.572 1.356 1.110
C -1.509 2.642 1.889
O -0.507 3.230 2.193
O -2.741 3.076 2.221
N 1.337 -0.976 -1.518
C 1.141 -2.074 -0.728
C 0.856 -3.351 -1.476
O 1.195 -2.012 0.487
H 0.541 0.751 1.410
H 2.012 0.288 -0.042
H 1.787 1.032 -1.643
H -2.242 1.478 0.262
H -2.005 0.599 1.768
H -2.615 3.894 2.718
H 1.093 -1.046 -2.490
H -0.176 -3.341 -1.824
H 0.992 -4.191 -0.802
H 1.507 -3.461 -2.341

21
transition state, 41.2 kcal/mol above the reactant
C 0.009 0.424 0.521
N -0.061 1.121 -0.674
C 1.158 1.139 -1.212
C -1.253 0.498 1.339
C -1.336 1.835 2.022
O -0.409 2.424 2.512
O -2.599 2.305 2.066
N 1.564 -0.606 -1.503
C 0.795 -1.427 -0.862
C 0.566 -2.843 -1.280
O 0.129 -1.087 0.207
H 0.903 0.609 1.132
H 2.034 1.345 -0.587
H 1.239 1.529 -2.221
H -2.115 0.347 0.695
H -1.250 -0.267 2.118
H -2.553 3.146 2.537
H 1.959 -0.987 -2.351
H -0.450 -2.933 -1.664
H 0.659 -3.498 -0.418
H 1.273 -3.145 -2.048

21
product, +16.6 kcal/mol relative to the reactant
C -0.079 0.258 0.198
N -0.313 1.101 -0.958
C 0.603 1.939 -1.215
C -1.165 0.501 1.223
C -1.013 1.835 1.893
O -0.014 2.507 1.905
O -2.142 2.203 2.529
N 1.905 -1.024 -1.016
C 0.822 -1.661 -0.840
C 0.478 -3.055 -1.259
O -0.226 -1.103 -0.193
H 0.915 0.405 0.624
H 1.519 2.017 -0.630
H 0.471 2.610 -2.057
H -2.145 0.433 0.755
H -1.112 -0.266 1.997
H -1.950 3.049 2.952
H 2.571 -1.611 -1.504
H -0.380 -3.035 -1.928
H 0.200 -3.643 -0.385
H 1.318 -3.527 -1.759

Bond lengths, start to saddle to product (Å; atoms in order): C3–N8 1.44, 1.82, 3.24; C1–O11 3.27, 1.55, 1.42